Lowest calculated barriers found (gas phase, no zero-point energy; from a machine-learned potential, ±0.02 eV)

# S=C1CCOCN1

| product | barrier (eV) | reaction energy (eV) |
|---|---|---|
| SC1=NCOCC1 | 1.52 | +0.30 |
| SC1=CCOCN1 | 2.50 | +0.54 |
| C=NC(=S)CCO | 3.04 | +0.81 |
| N=COCCC=S | 3.05 | +0.76 |
| C=CC(=S)NCO | 3.09 | +0.21 |
| S[C@]12C[C@H]1OCN2 | 3.55 | +1.36 |